[R]C#C with silane (addition): calculated barriers against R (gas phase, no zero-point energy; relative to separate molecules; closed-shell steps only; lowest routes found; ±1.4 kJ/mol)

R = trimethylsilyl: C#C[Si](C)(C)C.[SiH4] → C[Si](C)(C)/C=C/[SiH3]

| R | barrier relative to R = H (kJ/mol) | reaction energy (kJ/mol) |
|---|---|---|
| trifluoromethyl | -9 | -215 |
| H | 0 | -185 |
| silyl | +21 | -149 |
| trimethylsilyl | +15 | -143 |
| amino | -22 | -215 |
| oxiranyl | -2 | -196 |
| mercapto | +1 | -198 |
(R = H: 217 kJ/mol)